Loss of carbon monoxide, calculated (electronic energies, gas phase; products apart; closed-shell steps only)

barrier, reaction energy in kJ/mol
- CC(=O)C(=O)O → CC(=O)O.[C-]#[O+]: 248 ± 1, 0 ± 1
- O=C(O)CCC(=O)Br → O=C(O)CCBr.[C-]#[O+]: 354 ± 2, 48 ± 2
- CN(C)CC(=O)Cl → CN(C)CCl.[C-]#[O+]: 149 ± 2, 23 ± 2
- O=CCC1CCC1 → C=CCCC.[C-]#[O+]: 309 ± 2, -15 ± 1
- CC(=O)OC/C=C/C(C)(C)C → COC/C=C/C(C)(C)C.[C-]#[O+]: 465 ± 2, 124 ± 2
- O=CCCl → CCl.[C-]#[O+]: 345 ± 1, -10 ± 1
- O=CCC(=O)CF → C=C(O)CF.[C-]#[O+]: 186 ± 2, 31 ± 2
- C[C@@H]1CN1[C@H](C)C(=O)[SiH3] → C/C=N\C(C)C[SiH3].[C-]#[O+]: 227 ± 3, -65 ± 3
- O=CC(=O)CO → O[C]CO.[C-]#[O+]: 263 ± 1, 209 ± 1
- CC(=O)C=O → C[C]O.[C-]#[O+]: 267 ± 1, 216 ± 1
- CC(=O)C(=O)CC=O → C=C(O)C(C)=O.[C-]#[O+]: 177 ± 1, 6 ± 1
- O=C(F)CCCO → OCCCF.[C-]#[O+]: 403 ± 2, 88 ± 2
- O=C(O)C(=O)CCCO → O=C(O)CCCO.[C-]#[O+]: 252 ± 2, -5 ± 2